Calculated relative energies of isomers, kcal/mol (gas phase, no zero-point energy; best shapes found; from a machine-learned potential, ±0.7 kcal/mol)

C#CC1=C(C)C(C)CC=C1C < C#CC1=C(C)[C@H](C)[C@H](C)C1=C < C#CC(/C(C)=C/C)=C(\C)C=C
0.0, 2.0, 21.9

CC1(SO)CC(=S)CC1=O < C=C1OC(=S)CC1(C)SO < C=C1O[C@]2(S)C[C@@]1(C)SO2 < C=C1OC(S)=CC1(C)SO < C=C1O/C(=C(/C)SO)CS1 < C=C(S)OC(=C)C(=C)SO
0.0, 9.6, 16.4, 21.6, 21.9, 43.3

C[C@H]1SCC(C)(C)[C@@]1(N)F < C[C@H]1C[C@@](C)(CS)[C@@]1(N)F < C[C@H]1[C@@H](S)C(C)(C)[C@@]1(N)F < C=CC(N)(F)C(C)(C)CS < CC(C)(CS)/C(F)=C\CN < C=[C-]C([NH3+])(F)C(C)(C)CS
0.0, 20.1, 20.5, 24.0, 34.0, 100.0

Cc1noccc1=O < C/C(=C/C=C=O)N=O < C/C(=C\C=C=O)N=O < CC1=NOC1C=C=O < CC1(N=O)C=CC1=O
0.0, 32.1, 33.2, 35.2, 43.8